Isomers, calculated energies in kJ/mol (gas phase, no zero-point energy; best shapes found; machine-learned potential)

| isomer | energy |
|---|---|
| CCC1=CC(F)NC1 | 0 |
| CCC1(/C=C\F)CN1 | 134 ± 2 |
| CCC(=C=CF)CN | 150 ± 2 |

| isomer | energy |
|---|---|
| C=C(C)/N=C(\Cl)C(=C)O | 0 |
| C=C(C)/N=C(/Cl)C(=C)O | 41 ± 3 |
| C=C(C)N1CC(O)=C1Cl | 117 ± 3 |
| C=C(C)N1C[C@H]2O[C@]21Cl | 164 ± 3 |
| CC1(C)N2C=C(O)C21Cl | 168 ± 3 |
| C=C(C)N([C]Cl)CC=O | 171 ± 3 |

| isomer | energy |
|---|---|
| CC(=P)C1(Br)CCSS1 | 0 |
| C=C(P)C1(Br)CCSS1 | 13 ± 3 |
| C=CC(Br)(SS)C(=C)P | 92 ± 3 |
| C=C(P)C(S)(Br)CC=S | 104 ± 3 |

| isomer | energy |
|---|---|
| COC(=C=C=O)C(C)F | 0 |
| CO[C@]1(C=C=O)C[C@@H]1F | 61 ± 3 |
| C=C(F)C(=C=CO)OC | 84 ± 3 |
| CO[C@]1(C#CO)C[C@@H]1F | 192 ± 3 |

| isomer | energy |
|---|---|
| C=C(C=O)c1ccc(C(F)(F)F)cc1 | 0 |
| O=C1CC1c1ccc(C(F)(F)F)cc1 | 95 ± 4 |
| O=C=C/C=C1/C=CC(C(F)(F)F)=CC1 | 111 ± 4 |

| isomer | energy |
|---|---|
| CC(C)O[C@H]1CN=N[C@@H](S)O1 | 0 |
| CC(C)OC1CN=NSCO1 | 21 ± 3 |
| CC(C)OC(S)/N=N\CC=O | 57 ± 3 |
| CC(C)O[C@H]1CN=[NH+][C@@H]([S-])O1 | 84 ± 3 |

| isomer | energy |
|---|---|
| C=CC1(N)COC(=O)S1 | 0 |
| NC1(C=S)COC(=O)C1 | 7 ± 3 |
| N=C1CCSC(=O)OC1 | 16 ± 3 |
| NC1=CCSC(=O)OC1 | 23 ± 3 |
| N[C@]12COC(=O)S[C@H]1C2 | 41 ± 3 |
| N[C@@]1(C=O)C[C@@H]1SC=O | 90 ± 3 |
| NC1(COC(O)=S)C=C1 | 223 ± 3 |

| isomer | energy |
|---|---|
| CC(=S)SP(C)C | 0 |
| CC(=S)CP(C)S | 15 ± 2 |
| CP1CC(C)(S)S1 | 20 ± 2 |

| isomer | energy |
|---|---|
| CC(=O)C(Br)C#N | 0 |
| N#C/C(Br)=C/CO | 62 ± 2 |
| N#C[C@H](Br)[C@H]1CO1 | 112 ± 2 |
| O=CCN=C=CBr | 155 ± 2 |
| Br[C@@]1([C@H]2CO2)C=N1 | 264 ± 2 |

| isomer | energy |
|---|---|
| COC(S)NSC(C)C | 0 |
| CONC(S)SC(C)C | 116 ± 3 |
| CO[NH2+]C([S-])SC(C)C | 209 ± 3 |